Lowest calculated barriers found (gas phase, electronic energies; ±0.6 kcal/mol)

From NCCC1(Cl)CBCO1

| product | reaction energy (kcal/mol) | barrier (kcal/mol) |
|---|---|---|
| NCCC1=[O+]C[BH-](Cl)C1 | -12.9 | 5.4 |
| ClC12CC[NH2+]C[BH-](C1)O2 | -5.4 | 52.5 |
| NCCC1(Cl)C=[BH-]C[OH+]1 | 50.6 | 63.2 |
| NC/C=C(\Cl)CBCO | 17.6 | 77.0 |